Isomers by computed energy, kcal/mol (gas phase, electronic energies; best shapes found; from a machine-learned potential, ±0.5 kcal/mol)

isomer,energy
C=C1CN=C(C)C1=O,0.0
C=C1CNC(=C)C1=O,8.9
[CH-]=C1[NH2+]CC(=C)C1=O,74.3

---

isomer,energy
CCC(=S)CCO,0.0
CC/C(S)=C/CO,3.8
CCC1CCOS1,4.3
CCC1(S)CCO1,10.4

---

isomer,energy
S=C1C=CSCC1,0.0
SC1=C=CSCC1,40.5
C#CC(S)CC=S,47.2
[S-]C1=C=C[SH+]CC1,72.4

---

isomer,energy
Cc1n[nH][nH]c1=O,0.0
C=C(N=N)C(N)=O,6.1
C=C(N)C(=O)N=N,18.1
C=C1NNNC1=O,22.2
C=C1NNN=C1O,23.5
[CH-]=C1[NH2+]NNC1=O,91.5